Calculated reactions (gas phase, no zero-point energy; relative to separate molecules; closed-shell steps only; from a machine-learned potential)

C/N=C(\C)[C@]1(C)C(=O)N[C@@H]1F
- C/N=C(C)/C(C)=C\F.N=C=O: activation energy 54.2 ± 0.8 kcal/mol
- C/N=C(\C)C1(C)C=NC1=O.F: activation energy 58.5 ± 0.8 kcal/mol
- C/N=C(\C)[C@]1(C)C(O)=N[C@@H]1F: activation energy 64.6 ± 0.8 kcal/mol

* * *

C=NC(=C)C(C)=S
- C=NC1=C(C)SC1: activation energy 29.9 ± 0.5 kcal/mol
- CC(=S)C1=NCC1: activation energy 35.2 ± 0.5 kcal/mol
- C=[NH+]C(=C)C(=C)[S-]: activation energy 48.2 ± 0.5 kcal/mol
- Cc1ncsc1C: activation energy 74.5 ± 0.5 kcal/mol
- C=C=NC.C=C=S: activation energy 77.6 ± 0.5 kcal/mol

* * *

CC[C@H]1NC(=O)[C@@H]1C
- C/C=C([O-])/[NH+]=C/CC: activation energy 51.1 ± 0.6 kcal/mol
- CC[C@H]1N=C(O)[C@@H]1C: activation energy 63.1 ± 0.6 kcal/mol
- CCC1NC(O)=C1C: activation energy 88.6 ± 0.6 kcal/mol

* * *

C=CO/C(=C/CO)OC
- C#C.COC(=O)CCO: activation energy 49.0 ± 0.4 kcal/mol
- C=COC(=O)C(C)CO: activation energy 52.7 ± 2.0 kcal/mol
- CCC=O.O=C=CCO: activation energy 73.0 ± 0.4 kcal/mol
- C=CO.COC#CCO: activation energy 81.1 ± 0.4 kcal/mol

* * *

NC/C(Cl)=C1/CCS1
- C=C.NCC(Cl)=C=S: activation energy 65.9 ± 2.1 kcal/mol
- NCC1=C(Cl)CCS1: activation energy 74.8 ± 0.6 kcal/mol

* * *

CCC(N)(CC)N(C)C
- CCC(=N)CC.CNC: activation energy 52.2 ± 0.6 kcal/mol
- C/C=C(\CC)N(C)C.N: activation energy 67.1 ± 0.7 kcal/mol
- C=C(CC)N(C)C.CN: activation energy 115.0 ± 0.7 kcal/mol

* * *

C#CNC(=C)N.N=C1CCC1N
- C=C(N)N=C=C[C@]1(N)CC[C@H]1N: activation energy 16.7 ± 0.8 kcal/mol

* * *

C/C(S)=C(/N)O
- CC([S-])C(=[NH2+])O: activation energy 35.8 ± 0.4 kcal/mol
- C/C(S)=C(/[NH3+])[O-]: activation energy 38.2 ± 0.4 kcal/mol
- CC(S)C(N)=O: activation energy 44.3 ± 0.4 kcal/mol
- CC(S)=C=N.O: activation energy 65.3 ± 0.4 kcal/mol
- C=C([S-])C(=[NH2+])O.[H][H]: activation energy 66.1 ± 0.4 kcal/mol

* * *

C[C@H]1O[C@@]1(C)C=N
- CC(=O)C(C)C=N: activation energy 58.2 ± 2.1 kcal/mol
- C#N.C[C@H]1O[C@@H]1C: activation energy 105.0 ± 2.1 kcal/mol

* * *

O=CNC1NCO1
- C=O.N=CNC=O: activation energy 35.4 ± 0.5 kcal/mol
- C=N.O=CNC=O: activation energy 38.5 ± 0.5 kcal/mol
- NCO/C=N/C=O: activation energy 48.0 ± 0.5 kcal/mol
- O/C=N/C1NCO1: activation energy 48.2 ± 0.5 kcal/mol
- O=C/N=C/NCO: activation energy 52.5 ± 0.5 kcal/mol

* * *

CC1=CCC12CNN2
- C=C/C(C)=C1\CNN1: activation energy 32.5 ± 0.6 kcal/mol
- C=C/C(C)=C1/CNN1: activation energy 41.2 ± 0.6 kcal/mol

* * *

C=C1CC/C1=C/N
- CC1=C(C=N)CC1: activation energy 31.5 ± 0.5 kcal/mol